Lowest calculated barriers found (gas phase, no zero-point energy; relative to separate molecules; products apart, ions in contact; closed-shell steps only; from a machine-learned potential)

# CCOC1=CCC=NO1
* C#N.C=CC(=O)OCC, ΔE -33.5 ± 0.7 kcal/mol   barrier 14.1 ± 0.7 kcal/mol  (retro-[4+2] cycloaddition)
* C=C.O=C1CCC=NO1, ΔE -0.7 ± 0.6 kcal/mol   barrier 42.3 ± 0.6 kcal/mol  (loss of ethylene)
* CCOC12C=CCN1O2, ΔE 13.0 ± 0.6 kcal/mol   barrier 67.5 ± 0.6 kcal/mol
* C=C.OC1=CCC=NO1, ΔE 17.0 ± 0.6 kcal/mol   barrier 69.1 ± 0.6 kcal/mol  (loss of ethylene)


# CC(N)C(F)=C=NC#N
* C[C@H]1N[C@@]1(F)/C=N/C#N, ΔE -12.4 ± 0.6 kcal/mol   barrier 51.4 ± 2.1 kcal/mol
* CC1NC(NC#N)=C1F, ΔE -3.4 ± 0.7 kcal/mol   barrier 54.7 ± 0.6 kcal/mol
* C#N.C/C(N)=C(\F)C#N, ΔE -23.3 ± 0.6 kcal/mol   barrier 63.7 ± 0.6 kcal/mol  (loss of hydrogen cyanide)
* C/C(N)=C\F.[C-]#[N+]C#N, ΔE 13.6 ± 0.6 kcal/mol   barrier 66.8 ± 0.6 kcal/mol
* C=CC(F)=C=NC#N.N, ΔE 15.6 ± 0.6 kcal/mol   barrier 74.4 ± 0.6 kcal/mol  (loss of ammonia)
* [C-]#[N+][C@](F)(C#N)[C@H](C)N, ΔE -17.7 ± 0.6 kcal/mol   barrier 75.0 ± 0.6 kcal/mol  ([2,3] sigmatropic shift)


# Nc1ccc(-c2ccc([SiH3])cc2)cc1
* N=C1C=CC(c2ccc([SiH3])cc2)=CC1, ΔE 28.1 ± 1.0 kcal/mol   barrier 81.1 ± 1.0 kcal/mol  (hydrogen shift)


# O=C(O)SCO
* C=O.OC(O)=S, ΔE 26.9 ± 0.4 kcal/mol   barrier 26.4 ± 0.4 kcal/mol  (loss of formaldehyde)
* C=O.O.O=C=S, ΔE 18.7 ± 0.4 kcal/mol   barrier 43.7 ± 0.4 kcal/mol
* O=C=O.OCS, ΔE -2.5 ± 0.4 kcal/mol   barrier 46.7 ± 0.4 kcal/mol  (loss of carbon dioxide)
* C=O.O=C(O)S, ΔE 21.8 ± 0.4 kcal/mol   barrier 52.9 ± 0.4 kcal/mol  (loss of formaldehyde)
* OCOC(O)=S, ΔE 9.8 ± 0.4 kcal/mol   barrier 53.8 ± 0.4 kcal/mol  ([1,3] shift of a group)
* OC1(O)OCS1, ΔE 26.1 ± 0.4 kcal/mol   barrier 61.2 ± 0.4 kcal/mol


# C[C@H]1P[C@H](N)[C@@H]1C=N
* CC(/C=C\N)PC=N, ΔE 1.7 ± 0.6 kcal/mol   barrier 30.9 ± 0.6 kcal/mol
* C/C=C/C=N.NC=P, ΔE 17.5 ± 0.6 kcal/mol   barrier 52.4 ± 0.6 kcal/mol  (retro-[2+2] cycloaddition)
* C=CPC(N)/C=C/N, ΔE 8.0 ± 0.6 kcal/mol   barrier 52.7 ± 0.6 kcal/mol
* C[C@H]1P[C@@H]2N[C@H](N)[C@H]12, ΔE 11.7 ± 0.6 kcal/mol   barrier 66.2 ± 0.6 kcal/mol
* C[C@H]1P[C@H](N)/C1=C/N, ΔE 1.0 ± 0.6 kcal/mol   barrier 71.5 ± 0.6 kcal/mol  ([1,3] hydrogen shift)


# CC(N)SCO.N#C/N=C/C=S
* CC(NC(=N)/N=C/C=S)SCO, ΔE -19.8 ± 0.8 kcal/mol   barrier 52.0 ± 0.8 kcal/mol  (addition)


# C=C([SiH3])C(CO)=C(C)C
* C=C(C)/C(CO)=C(\C)[SiH3], ΔE 0.4 ± 0.6 kcal/mol   barrier 38.3 ± 0.7 kcal/mol  ([1,5] hydrogen shift)
* CC1(C)CC([SiH3])=C1CO, ΔE 3.0 ± 0.6 kcal/mol   barrier 42.6 ± 0.6 kcal/mol  (ring closure (ring of 4))
* CC(C)=C1COCC1[SiH3], ΔE -9.6 ± 0.6 kcal/mol   barrier 63.2 ± 0.6 kcal/mol
* C=C([SiH3])C1(C(C)C)CO1, ΔE 8.7 ± 0.6 kcal/mol   barrier 67.0 ± 0.6 kcal/mol
* C=C([SiH3])C=C(C)C.C=O, ΔE 18.1 ± 0.6 kcal/mol   barrier 81.7 ± 2.1 kcal/mol  (loss of formaldehyde)


# CC(=O)c1ccc(C(N)=O)cc1
* CC(=O)c1ccc(C(=N)O)cc1, ΔE 11.3 ± 0.8 kcal/mol   barrier 45.5 ± 0.8 kcal/mol  ([1,3] hydrogen shift)
* C=C(O)c1ccc(C(N)=O)cc1, ΔE 11.8 ± 0.8 kcal/mol   barrier 67.5 ± 0.8 kcal/mol  ([1,3] hydrogen shift)
* CC(=O)c1ccccc1.N=C=O, ΔE 17.3 ± 0.8 kcal/mol   barrier 82.0 ± 0.9 kcal/mol  (loss of isocyanic acid)


# CC(=S)C(=S)Cl.OCCC(=S)Cl
* CC1=C(Cl)SC(Cl)(CCO)SS1, ΔE -32.8 ± 0.8 kcal/mol   barrier 1.0 ± 0.8 kcal/mol  ([4+2] cycloaddition)
* CC(SS/C(Cl)=C/CO)C(=S)Cl, ΔE -22.8 ± 0.8 kcal/mol   barrier 14.9 ± 0.9 kcal/mol  (addition)
* CC(S)(S/C(Cl)=C/CO)C(=S)Cl, ΔE -12.3 ± 0.8 kcal/mol   barrier 19.3 ± 0.8 kcal/mol  (addition)
* C=C(SC(S)(Cl)CCO)C(=S)Cl, ΔE -11.1 ± 0.8 kcal/mol   barrier 20.4 ± 0.8 kcal/mol  (addition)
* CC(=S)C(S)(Cl)S/C(Cl)=C\CO, ΔE -6.4 ± 0.8 kcal/mol   barrier 21.7 ± 0.8 kcal/mol  (addition)
* CC(S)(OCCC(=S)Cl)C(=S)Cl, ΔE -12.3 ± 0.8 kcal/mol   barrier 27.3 ± 0.9 kcal/mol  (addition)


# C1SC1N1CO1.CCN=N
* CC[N+]#N.OC/N=C/C[S-], ΔE -29.7 ± 2.1 kcal/mol   barrier 32.3 ± 2.2 kcal/mol
* CC[N+]#N.[S-]CCN1CO1, ΔE 18.1 ± 2.1 kcal/mol   barrier 55.8 ± 2.1 kcal/mol


# C/C=C(/Cl)CC1CC1
* C=CCC(C)C(=C)Cl, ΔE -5.5 ± 0.6 kcal/mol   barrier 64.2 ± 0.6 kcal/mol
* C=CCC/C(Cl)=C\C, ΔE -6.0 ± 0.6 kcal/mol   barrier 71.1 ± 2.1 kcal/mol
* C1=CC1.C=C(Cl)CC, ΔE 51.4 ± 0.6 kcal/mol   barrier 74.1 ± 0.6 kcal/mol
* C1CC1.C=CC(=C)Cl, ΔE 24.0 ± 0.6 kcal/mol   barrier 84.1 ± 0.6 kcal/mol


# C=NC(=S)C#N.CPCC=O
* CPCC(=O)C/N=C(\S)C#N, ΔE -28.1 ± 0.8 kcal/mol   barrier 27.1 ± 0.8 kcal/mol  (addition)
* C/N=C(/C#N)SCPCC=O, ΔE -21.2 ± 0.8 kcal/mol   barrier 47.0 ± 0.8 kcal/mol  (addition)